Isomers by computed energy, kcal/mol (gas phase, electronic energies; best shapes found; machine-learned potential, ±0.6 kcal/mol)

isomer,energy
CC12CCCN=C1CCC2,0.0
C=CC1=NCCCC1(C)C,16.5
C=C[C@@]12C[C@]1(C)CCCN2,32.4
C=CC(N=C)C(C)(C)C=C,42.9

---

isomer,energy
CC[C@@H](C)[C@@H](P)OC=O,0.0
C[C@@H]1[C@H](C)[C@@H](O)O[C@@H]1P,3.3
C[C@@H]([C@H](O)P)[C@H](C)C=O,12.4

---

isomer,energy
C=C=C=NB(C)OC=N,0.0
C=C=C=NB(C)ON=C,36.5
C=CC#[N+][B-](=C)ON=C,55.4
[CH]NOB(C)N=C=C=C,76.7

---

isomer,energy
C[Si@@H]1CC(=S)[C@@H](O)O1,0.0
C[SiH2]CC(=S)C(=O)O,18.9
C[SiH2]/C=C(\S)C(=O)O,20.8
C[SiH2]/C=C(/S)C(=O)O,21.6

---

isomer,energy
CC(=[OH+])C1=CCCCC1,0.0
CC(=[OH+])C1C=CCCC1,7.3
CCCC1C=C[O+]=C1C,18.4

---

isomer,energy
CCCCN(C=O)C(C)N,0.0
C[C@@H]1CCN([C@@H](C)N)[C@@H]1O,6.2
C[C@@H](C=O)CCN[C@@H](C)N,15.9